Loss of acetylene, calculated (electronic energies, gas phase; products apart; closed-shell steps only; from a machine-learned potential)

reaction energy, barrier in kJ/mol
C#CC(O)(SC)/C(=C\F)CC | C#C.CC/C(=C/F)C(=O)SC | -3 ± 3 | 265 ± 3
C=CC1(C)CCC(=N)C1=C | C#C.CC1=C(C)C(=N)CC1 | +126 ± 3 | 269 ± 3
C=COCC(C)(N)N | C#C.CC(N)(N)CO | +139 ± 2 | 343 ± 2
C=CC(O)(C=C)C(=C)C | C#C.C=CC(O)=C(C)C | +131 ± 2 | 278 ± 2
C=CC(O)(C=C)C(=C)C | C#C.C=C(C)/C(O)=C/C | +124 ± 2 | 285 ± 2
C#CCC(C)C(C)C | C#C.C=C(C)C(C)C | +108 ± 1 | 460 ± 2
C#CC(C)(O)CN=C | C#C.C=NCC(C)=O | +63 ± 2 | 336 ± 2